Calculated reactions (gas phase, no zero-point energy; relative to separate molecules; machine-learned potential, ±2 kJ/mol)

Reactant: CN(C)/C=C/S.O
Product: CN(C)C(O)CS
Barrier: 164 kJ/mol

Reactant: CN(C)/C=C/S.O
Product: CN(C)CC(O)S
Barrier: 277 kJ/mol

Reactant: CN(C)/C=C/S.O
Product: CN(C)/C=C/O.S
Barrier: 319 kJ/mol